Easiest reactions found, calculated (electronic energies, gas phase; closed-shell steps only; ±0.6 kcal/mol)

CO/N=C1\CCON1C
→ C=N/C(CCO)=N/OC: barrier 61.4 kcal/mol, energy change -23.6 kcal/mol